Isomers, calculated energies in kcal/mol (electronic energies, gas phase; best shapes found; ±0.5 kcal/mol)

C[C@H]1C[Si@@](N)(O)N1 < C[C@H]1C[Si@H](N)ON1 < CC(C[SiH2]N)N=O
0, 57, 106